[1,3] shift of a group, calculated reaction energy (gas phase, electronic energies; closed-shell steps only)

(reaction energy; kJ/mol)
- FC1=C=NC2NC2=NS1 → Fc1snc2[nH]cnc12: -412 ± 3
- C/C=C/S[SiH3] → CC([SiH3])C=S: +54 ± 1
- FC1(Cl)C=C1 → FC1=CC1Cl: +32 ± 1
- N[C@@H]1C=N[C@@]12CCS2 → N[C@H]1C2=N[C@H]1SCC2: +74 ± 2
- N#[N+]C[SiH3] → C=[N+]=N[SiH3]: +72 ± 1
- CCC1=C=COCN1C → C=C1C(C)=COCN1C: -191 ± 3
- CO/C(C)=C/[SiH3] → CC(=O)C(C)[SiH3]: -98 ± 2
- FP1C=COC(Br)C1 → O=C[C@@H]1[C@H](Br)CP1F: +19 ± 2
- C=C1OCCCC1F → O=C1CCCCC1F: -82 ± 2
- C=C(C(C)CC)N(C)CN → CCC(C)/C(CCN)=N\C: -17 ± 3